Easiest reactions found, calculated (electronic energies, gas phase; products apart; closed-shell steps only)

reactant: O=C(CCl)[C@H]1O[C@H]1Cl
product: ClCC1=COC(Cl)O1
reaction energy: -10.8 ± 0.6 kcal/mol
barrier: 45.6 ± 0.6 kcal/mol

reactant: O=C(CCl)[C@H]1O[C@H]1Cl
product: O=CC(Cl)C(=O)CCl
reaction energy: -18.4 ± 0.6 kcal/mol
barrier: 48.6 ± 0.6 kcal/mol

reactant: O=C(CCl)[C@H]1O[C@H]1Cl
product: O=C(CCl)C(=O)CCl
reaction energy: -20.8 ± 0.6 kcal/mol
barrier: 59.3 ± 2.1 kcal/mol

reactant: O=C(CCl)[C@H]1O[C@H]1Cl
product: O/C(=C/Cl)[C@H]1O[C@H]1Cl
reaction energy: 7.0 ± 0.6 kcal/mol
barrier: 68.5 ± 0.6 kcal/mol

reactant: O=C(CCl)[C@H]1O[C@H]1Cl
product: O/C(CCl)=C1/OC1Cl
reaction energy: 19.4 ± 0.6 kcal/mol
barrier: 71.0 ± 0.6 kcal/mol

reactant: C[C@H](CO)[C@@](C)(F)OP
product: C=C(OP)C(C)CO.F
reaction energy: 20.4 ± 0.6 kcal/mol
barrier: 54.6 ± 0.6 kcal/mol

reactant: C[C@H](CO)[C@@](C)(F)OP
product: C=C(F)C(C)CO.OP
reaction energy: 23.2 ± 0.6 kcal/mol
barrier: 66.9 ± 0.6 kcal/mol

reactant: C[C@H](CO)[C@@](C)(F)OP
product: C/C(F)=C(\C)CO.OP
reaction energy: 22.2 ± 0.6 kcal/mol
barrier: 69.0 ± 0.6 kcal/mol

reactant: C[C@H](CO)[C@@](C)(F)OP
product: C=C(C)C(C)(F)OP.O
reaction energy: 11.2 ± 0.6 kcal/mol
barrier: 73.5 ± 0.6 kcal/mol

reactant: C[C@H](CO)[C@@](C)(F)OP
product: C=O.CCC(C)(F)OP
reaction energy: 19.0 ± 0.6 kcal/mol
barrier: 95.9 ± 0.6 kcal/mol

reactant: CCN(C=O)/C=C(/F)NC
product: CCN(C=O)C=C=NC.F
reaction energy: 21.9 ± 0.7 kcal/mol
barrier: 58.7 ± 0.7 kcal/mol

reactant: CCN(C=O)/C=C(/F)NC
product: C=C.CN/C(F)=C\N=C\O
reaction energy: 31.0 ± 0.7 kcal/mol
barrier: 64.0 ± 0.7 kcal/mol

reactant: CCN(C=O)/C=C(/F)NC
product: C=C.CNC(F)/C=N/C=O
reaction energy: 35.2 ± 0.7 kcal/mol
barrier: 69.9 ± 0.7 kcal/mol

reactant: CCN(C=O)/C=C(/F)NC
product: CCN(C=O)C/C(F)=N/C
reaction energy: -8.9 ± 0.7 kcal/mol
barrier: 78.5 ± 0.7 kcal/mol

reactant: CCN(C=O)/C=C(/F)NC
product: CCN/C=C(/F)NC.[C-]#[O+]
reaction energy: 16.3 ± 0.7 kcal/mol
barrier: 86.7 ± 0.7 kcal/mol

reactant: COC/C(CF)=N/SCC#N
product: COCC(=N)CF.N#CC=S
reaction energy: 17.7 ± 0.8 kcal/mol
barrier: 46.7 ± 0.8 kcal/mol

reactant: COC/C(CF)=N/SCC#N
product: C=C=NC(CF)(COC)N=S
reaction energy: 44.9 ± 2.1 kcal/mol
barrier: 49.1 ± 0.8 kcal/mol

reactant: COC/C(CF)=N/SCC#N
product: C=C(CF)NSCC#N.C=O
reaction energy: 10.7 ± 0.8 kcal/mol
barrier: 55.6 ± 0.8 kcal/mol

reactant: COC/C(CF)=N/SCC#N
product: CO/C=C(\CF)NSCC#N
reaction energy: 4.0 ± 0.8 kcal/mol
barrier: 63.3 ± 0.8 kcal/mol

reactant: C[C@]1(O)NCC[C@@H]1N
product: CC(=O)C(N)CCN
reaction energy: 2.5 ± 0.6 kcal/mol
barrier: 39.0 ± 0.6 kcal/mol

reactant: C[C@]1(O)NCC[C@@H]1N
product: CC1=NCCC1N.O
reaction energy: 7.1 ± 0.6 kcal/mol
barrier: 47.5 ± 0.6 kcal/mol

reactant: C[C@]1(O)NCC[C@@H]1N
product: CC1=C(N)CCN1.O
reaction energy: 12.9 ± 0.6 kcal/mol
barrier: 51.3 ± 0.6 kcal/mol

reactant: C[C@]1(O)NCC[C@@H]1N
product: CC(=O)NCCCN
reaction energy: -9.1 ± 0.6 kcal/mol
barrier: 73.8 ± 0.6 kcal/mol

reactant: CC(C)NCCCl
product: CC(C)[NH2+]C[CH-]Cl
reaction energy: 60.1 ± 0.5 kcal/mol
barrier: 65.6 ± 0.5 kcal/mol

reactant: CC(C)NCCCl
product: CC1CCCN1.Cl
reaction energy: 3.6 ± 0.5 kcal/mol
barrier: 78.8 ± 0.5 kcal/mol

reactant: CC(C)NCCCl
product: C.C/C=N\CCCl
reaction energy: 16.8 ± 0.5 kcal/mol
barrier: 88.2 ± 2.1 kcal/mol